Computed reactant, transition state and product (gas phase, electronic energies; ±0.5 kcal/mol)

CNN(C)C=O → C/N=C/O.C=N

Reactant (Å):
C -1.11 0.02 1.44
N -0.44 0.85 0.43
N 0.37 0.04 -0.39
C -0.17 -0.29 -1.68
C 1.66 -0.16 -0.03
O 2.15 0.27 1.00
H -0.40 -0.55 2.04
H -1.80 -0.65 0.95
H -1.68 0.68 2.09
H 0.21 1.47 0.91
H 0.54 -0.95 -2.19
H -1.11 -0.82 -1.57
H -0.33 0.60 -2.27
H 2.22 -0.74 -0.77

Transition state (Å), 58 kcal/mol above it:
C -1.08 -0.08 1.62
N -1.15 0.46 0.37
N 0.55 0.40 -0.51
C 0.28 0.21 -1.92
C 1.28 -0.51 0.08
O 1.40 -0.51 1.36
H 0.21 -0.34 1.72
H -1.54 -1.06 1.70
H -1.19 0.58 2.47
H -1.05 1.47 0.43
H 1.15 -0.25 -2.41
H -0.59 -0.43 -2.07
H 0.09 1.17 -2.39
H 1.74 -1.32 -0.49

Product (Å), at +6 kcal/mol:
C -2.62 -0.32 1.49
N -2.19 0.01 0.34
N 0.89 0.30 -0.36
C 0.49 0.08 -1.74
C 2.07 -0.02 -0.05
O 2.55 0.15 1.20
H 1.85 0.56 1.71
H -3.65 -0.65 1.60
H -2.02 -0.28 2.40
H -1.21 0.30 0.39
H 1.27 -0.41 -2.34
H -0.41 -0.53 -1.77
H 0.25 1.03 -2.20
H 2.81 -0.45 -0.71

Bond lengths, start to saddle to product (Å; atoms in order): C1-H7 1.09, 1.32, 4.56; N2-N3 1.41, 1.92, 3.18; O6-H7 2.88, 1.26, 0.96